[4+2] cycloaddition: 16 computed examples (electronic energies, gas phase; relative to separate molecules; from a machine-learned potential)

barrier in kcal/mol
- C=C/C=C\C1CO1.CC(=O)O → C[C@@]1(O)OCC=C[C@@H]1[C@@H]1CO1: 46.3 ± 0.5
- C/C=C/C=O.c1ccoc1 → C[C@@H]1[C@@H](C=O)[C@@H]2C=C[C@H]1O2: 21.5 ± 0.4
- C/C=C\C#N.C=CC=C → C[C@@H]1CC=CC[C@@H]1C#N: 22.4 ± 0.6
- C/C=C/S(C)(=O)=O.c1ccoc1 → C[C@@H]1[C@@H](S(C)(=O)=O)[C@@H]2C=C[C@H]1O2: 20.1 ± 0.8
- C/C=C\CC(C)=O.C=CC(=C)OC → C/C=C\CC1(C)CC=C(OC)CO1: 37.6 ± 0.5
- C=C/C=C/OC.C=C/C=C/SC → C=C[C@@H]1[C@@H](OC)CC=C[C@H]1SC: 26.3 ± 0.8
- C#C/C=C\C=C.C1=CCC=C1 → C#C/C=C\[C@@H]1C[C@@H]2C=C[C@H]1C2: 18.3 ± 0.5
- C#C/C=C\C.c1cc[nH]c1 → C[C@@H]1C=C=C[C@@H]2C=CN[C@@H]21: 41.1 ± 0.7
- C/C=C\c1cccs1.Oc1ccccc1 → C[C@@H]1C=C2SC=C[C@H]2[C@@H]2C=CC=C[C@]12O: 47.4 ± 1.1
- C=C/C=C/C(=O)O.C=P → C=CC1C=C(O)OPC1: 19.0 ± 0.7
- C=CC=C.C=COC → COC1CC=CCC1: 25.3 ± 0.4
- C=C(C)NC(C)=O.C=CC=C → CC(=O)NC1(C)CC=CCC1: 26.6 ± 0.8
- C=C/C=C/CC.c1ccoc1 → CC/C=C/[C@@H]1C[C@@H]2C=C[C@H]1O2: 25.8 ± 0.5
- C=C/C=C\F.Nc1ccccc1 → N[C@]12C=C[C@H](C=C1)[C@@H](/C=C\F)C2: 36.5 ± 0.8
- C=C/C=C/Cl.c1ccoc1 → Cl/C=C/[C@@H]1C[C@@H]2C=C[C@H]1O2: 23.7 ± 0.8
- C=C(C)OC(F)(F)F.Oc1ccccc1 → C[C@@]1(OC(F)(F)F)C[C@@H]2C=C[C@H]1C=C2O: 40.4 ± 1.1